Isomers by computed energy, kcal/mol (gas phase, no zero-point energy; best shapes found; from a machine-learned potential)

C=C[C@H]1C=CO[C@@H](SC)[C@H]1C < C=C[C@H]1C=CO[C@H](SC)CC1 < C=C/C=C/COC(C=C)SC
0.0, 6.3 ± 0.8, 20.3 ± 0.8

C/N=C(\C)OC < COC(C)C=N < COC1(C)CN1 < [CH2-]/[NH+]=C(\C)OC < COC1(C)[CH-][NH2+]1
0.0, 8.8 ± 0.4, 21.4 ± 0.4, 46.7 ± 0.4, 70.0 ± 0.4

C1=COCCC(C2CC2)C1 < C=CCOC/C=C/C(=C)C < C=CCOC/C=C/C=C/C < C=CCOC/C=C/C1CC1
0.0, 10.6 ± 0.4, 11.2 ± 0.4, 22.6 ± 0.4

O=C1S[B-]2([NH2+]O2)S/C1=C(\F)Br < O=C(Br)S[B-]1(SC#CF)[NH2+]O1 < OC1(Br)ONB(SC#CF)S1
0.0, 49.9 ± 0.8, 53.0 ± 0.8

CCC1(C)SC1(C)C < CCC1CSC1(C)C < C=C(CC)C(C)(C)S < C[C@H]1C[C@H]1C(C)(C)S
0.0, 2.2 ± 0.6, 6.8 ± 0.6, 15.7 ± 0.6

C=C(C=S)/C(O)=N/C < CN1C(=O)C1(C)C=S < C/N=C1\OC1(C)C=S < CN1C(=O)C2(C)[CH-][S+]12 < CN=C=[O+]/C(C)=C/[S-]
0.0, 16.7 ± 0.6, 22.9 ± 0.6, 44.8 ± 0.6, 61.4 ± 2.1